Substitution at oxygen, calculated (gas phase, electronic energies; relative to the pair in contact; products in contact; closed-shell steps only)

reaction energy in kcal/mol
- CSCOO.O=[N+]=O → C=[S+]C.O=[N+]([O-])OO: -6.0 ± 0.6
- CSCOO.O=[N+]=O → CS(=O)COO.N#[O+]: -35.9 ± 0.6
- COO.O=[N+]=O → CO[OH+][O-].N#[O+]: 26.4 ± 2.1
- COO.[Cl-] → COCl.[OH-]: 41.7 ± 0.3